Calculated relative energies of isomers, kcal/mol (electronic energies, gas phase; best shapes found; machine-learned potential)

B1CC=NNCC1 < BC1CC=NNC1 < C1N[NH+]2[BH-]3C1CC32 < [BH3-]C1C=CN=[NH+]C1 < [BH2-]=C1CC=N[NH2+]C1 < BC1C[C]NNC1 < [BH2-]=C1CCN=[NH+]C1
0.0, 10.0 ± 0.5, 11.1 ± 0.5, 29.8 ± 0.5, 40.4 ± 0.5, 49.4 ± 0.5, 51.0 ± 2.2

CO[C@H](C)C[C@@H](N)C=S < COC(C)C/C=C\SN < CO[C@@H]1C[C@@H](CSN)C1 < COC(C)CCC=S=N
0.0, 6.9 ± 0.6, 11.3 ± 0.6, 21.1 ± 0.6

C[C@@H]1[SiH2]O[C@@H](F)CCS1 < C[C@]1([SiH3])O[C@@H](F)CCS1 < C=C([SiH3])SCCC(O)F < C=C([SiH3])OC(F)CCS
0.0, 38.0 ± 0.6, 47.4 ± 0.7, 55.4 ± 0.6

C#C/C(O)=N/C(C)(C)N < C=C1C(=O)N1C(C)(C)N < C=C1O/C1=N\C(C)(C)N
0.0, 9.0 ± 0.7, 19.2 ± 0.6

C/C(=C\SC(C)/N=C/N)[SiH2]O < C/C=N/C(=N)C(C)(CS)[SiH2]O < C/C=N/[C@H](N)[C@@](C)(C=S)[SiH2]O < C=CN[C@H](N)[C@@](C)(C=S)[SiH2]O < C/C=[N+]1/[C@H](N)[C@@](C)(C[S-])[Si@H]1O
0.0, 0.6 ± 0.8, 5.9 ± 0.8, 13.2 ± 0.8, 21.7 ± 0.8

CNB(F)[C@H]1C[C@@H]1C < CNBC(F)=C(C)C < CC/C=C(/F)BNC < C/C=C/C(F)BNC < C=CCC(F)BNC < CNB[C@]1(F)C[C@@H]1C < CNB=C(F)C(C)C < CCCC(F)=BNC ≈ CCC/C(F)=B\NC
0.0, 38.2 ± 0.6, 41.8 ± 0.6, 47.0 ± 0.6, 48.5 ± 0.6, 50.7 ± 0.6, 74.2 ± 0.6, 76.0 ± 0.6, 76.0 ± 0.6

CN(C)CC1=CC=CC1 < CN(C)C/C=C1/C=CC1 < CN(C)C/C=C1\C=CC1 < C=CC=C=CCN(C)C < C#C/C=C\CCN(C)C < C/C=C\C1=CC1N(C)C
0.0, 28.0 ± 0.6, 28.2 ± 0.6, 30.1 ± 0.6, 32.2 ± 0.6, 43.5 ± 0.6

CC/N=C1\C=CCC1 < C/C=N/C1=CCCC1 < C=CN=C1CCCC1 < C[C@H]1N=C2CCC[C@@H]21 < C=CC1(/N=C/C)CC1 < C=CCC=C=NCC
0.0, 1.0 ± 0.6, 1.8 ± 0.6, 18.0 ± 0.6, 26.9 ± 0.6, 30.2 ± 0.6

CO[C@]1(Cl)CC[C@@H](O)[SiH2]1 < CO[C@@H]1[SiH2][C@H](O)C[C@@H]1Cl < COC([SiH3])(Cl)C/C=C\O
0.0, 3.9 ± 0.6, 13.5 ± 0.6

C=C(S)C1OSNN=C1C < C=C1S[C@]2(C)NNSO[C@H]12 < C=C1NNSOC1C(C)=S < C=C(S)C1OSNNC1=C < C/C1=C\OSN/N=C(\C)S1
0.0, 2.6 ± 0.7, 6.8 ± 0.7, 10.8 ± 0.7, 33.8 ± 0.7